Easiest reactions found, calculated (gas phase, electronic energies; reactants and products apart; ±3 kJ/mol)

{"reactant": "C=CO.C[Si](C)(C)CC=N", "reactions_kj_mol": [{"product": "CC(O)N/C=C\\[Si](C)(C)C", "reaction_energy": -89, "barrier": 157, "type": "addition"}, {"product": "CC(O)N/C=C/[Si](C)(C)C", "reaction_energy": -91, "barrier": 159, "type": "addition"}, {"product": "CC(O)C(=N)C[Si](C)(C)C", "reaction_energy": -115, "barrier": 356, "type": "addition"}, {"product": "CC(O)C[Si](C)(C)CC=N", "reaction_energy": -91, "barrier": 368, "type": "addition"}, {"product": "C[Si](C)(C)C(O)CCC=N", "reaction_energy": -62, "barrier": 369}, {"product": "C=CC(C=N)[Si](C)(C)C.O", "reaction_energy": -34, "barrier": 387}, {"product": "C=COC=N.C[Si](C)(C)C", "reaction_energy": -4, "barrier": 389}]}